Computed activation energies (electronic energies, gas phase; relative to separate molecules; from a machine-learned potential)

Start: C[C@@]1(C2=CC2)CC[C@@H]1S

| product | barrier (kcal/mol) | kind |
|---|---|---|
| CC(CCC=S)=C1CC1 | 24.3 ± 0.6 |  |
| CCC(S)C(C)=C1C=C1 | 57.2 ± 2.1 |  |
| CCC(C)(C=S)C1=CC1 | 71.1 ± 0.6 |  |
| C=C(C)C1=CC1.C=CS | 76.8 ± 2.1 | retro-[2+2] cycloaddition |

Start: CN[C@@H](N)C[C@@H](N)O

| product | barrier (kcal/mol) | kind |
|---|---|---|
| CNC(N)CC=O.N | 45.5 ± 0.6 | loss of ammonia |
| CNC(N)CC=N.O | 52.6 ± 0.6 | loss of water |
| CNC(N)/C=C/N.O | 56.2 ± 0.6 | loss of water |
| CN/C=C/C(N)O.N | 76.7 ± 0.6 | loss of ammonia |
| CNC(N)/C=C\O.N | 81.9 ± 0.6 | loss of ammonia |

Start: C/C=C(/C)S.FC1CNC1=S

| product | barrier (kcal/mol) | kind |
|---|---|---|
| CC(=S)[C@@H](C)[C@]1(S)NC[C@H]1F | 25.9 ± 0.8 | addition |
| CC(=S)[C@@H](C)S[C@@H]1NC[C@@H]1F | 28.1 ± 0.8 | addition |
| C=C(S)[C@@H](C)[C@@]1(S)NC[C@H]1F | 35.3 ± 0.8 | addition |
| C=C(S)CC.FC1CN=C1S | 37.4 ± 0.8 |  |